Calculated reaction path (electronic energies, gas phase; machine-learned potential, ±3 kJ/mol)

O[C@@H]1C=C(P)CC[C@H]1F → O[C@@H]1CC(=P)CC[C@H]1F ([1,3] hydrogen shift)

Reactant (Å):
O 0.141 -0.978 2.440
C 0.800 -0.261 1.397
C -0.045 0.877 0.908
C -0.633 0.899 -0.295
P -1.773 2.229 -0.804
C -0.460 -0.216 -1.294
C 0.034 -1.505 -0.650
C 1.188 -1.219 0.281
F 2.212 -0.621 -0.456
H -0.802 -0.959 2.256
H 1.721 0.122 1.836
H -0.189 1.697 1.603
H -1.063 2.627 -1.960
H -1.244 3.257 0.005
H 0.253 0.114 -2.053
H -1.402 -0.395 -1.815
H 0.341 -2.224 -1.409
H -0.764 -1.967 -0.065
H 1.592 -2.129 0.722

Transition state (Å), 250 kJ/mol above it:
O -0.357 -0.831 2.143
C 0.634 -0.139 1.388
C 0.058 1.060 0.669
C -0.611 0.870 -0.572
P -1.979 1.930 -0.487
C -0.256 -0.251 -1.496
C 0.150 -1.492 -0.697
C 1.155 -1.163 0.387
F 2.301 -0.623 -0.201
H -0.984 -0.182 2.468
H 1.459 0.160 2.038
H 0.612 1.985 0.789
H -2.032 2.567 -1.773
H -1.080 2.098 0.914
H 0.596 0.073 -2.101
H -1.072 -0.487 -2.174
H 0.575 -2.245 -1.360
H -0.723 -1.926 -0.209
H 1.457 -2.062 0.922

Product (Å), at -9 kJ/mol:
O -0.603 -0.785 1.961
C 0.527 -0.136 1.401
C 0.170 1.196 0.742
C -0.740 0.994 -0.438
P -2.235 1.751 -0.466
C -0.172 0.055 -1.462
C 0.182 -1.289 -0.817
C 1.087 -1.114 0.381
F 2.316 -0.606 -0.042
H -1.176 -0.122 2.352
H 1.288 0.036 2.167
H 1.103 1.656 0.406
H -2.674 1.236 -1.714
H -0.275 1.864 1.483
H 0.743 0.497 -1.870
H -0.868 -0.092 -2.286
H 0.677 -1.938 -1.539
H -0.726 -1.787 -0.479
H 1.282 -2.071 0.867

Bond lengths, start to saddle to product (Å; atoms in order): P5-H14 1.41, 1.67, 2.77; C3-H14 2.81, 1.56, 1.09


CC1(OC#N)CS1 → C=C(C)SN=C=O

Reactant (Å):
C 0.877 1.314 0.507
C -0.064 0.220 0.115
O -0.622 0.583 -1.167
C -1.377 -0.296 -1.737
N -2.042 -1.067 -2.293
C 0.223 -1.201 0.367
S -1.168 -0.506 1.325
H 0.341 2.256 0.599
H 1.653 1.421 -0.249
H 1.333 1.072 1.463
H 1.114 -1.437 0.933
H -0.068 -1.919 -0.388

Transition state (Å), 136 kJ/mol above it:
C 0.733 1.333 0.413
C 0.185 -0.033 0.326
O -0.463 0.367 -2.116
C -1.560 0.019 -1.777
N -2.562 -0.377 -1.242
C 0.606 -1.386 0.608
S -1.224 -0.793 0.640
H -0.057 2.068 0.294
H 1.473 1.476 -0.371
H 1.218 1.473 1.381
H 1.147 -1.616 1.522
H 0.704 -2.092 -0.203

Product (Å), at -56 kJ/mol:
C 0.377 1.021 0.655
C 0.006 -0.423 0.516
O -0.245 1.009 -3.090
C -0.935 0.530 -2.278
N -1.745 0.114 -1.481
C 0.764 -1.442 0.933
S -1.604 -0.823 -0.077
H -0.368 1.556 1.241
H 0.444 1.510 -0.317
H 1.348 1.107 1.139
H 1.691 -1.251 1.456
H 0.466 -2.469 0.778

Bond lengths, start to saddle to product (Å; atoms in order): C2-O3 1.44, 2.56, 3.89; C6-S7 1.83, 1.92, 2.65; N5-S7 3.76, 2.35, 1.69


O=C1N=C2C=C2C(=O)O1 → O=C=[N+]=C1C=C1C(=O)[O-] (ring opening)

Reactant (Å):
O 2.485 1.563 -0.060
C 1.427 1.048 -0.064
N 0.205 1.641 -0.389
C -0.734 0.770 -0.280
C -1.939 0.052 -0.249
C -0.799 -0.576 0.075
C 0.451 -1.280 0.434
O 0.597 -2.415 0.761
O 1.467 -0.393 0.330
H -3.008 -0.019 -0.375

Transition state (Å), 21 kJ/mol above it:
O 2.496 1.717 -0.100
C 1.389 1.433 -0.173
N 0.149 1.719 -0.418
C -0.702 0.728 -0.265
C -1.891 0.041 -0.240
C -0.737 -0.599 0.090
C 0.505 -1.434 0.483
O 0.422 -2.598 0.788
O 1.479 -0.617 0.393
H -2.959 0.002 -0.375

Product (Å), at 19 kJ/mol:
O 2.466 1.899 -0.149
C 1.349 1.693 -0.245
N 0.106 1.783 -0.437
C -0.665 0.713 -0.254
C -1.845 0.033 -0.232
C -0.679 -0.612 0.101
C 0.525 -1.564 0.519
O 0.274 -2.715 0.802
O 1.533 -0.834 0.450
H -2.913 -0.004 -0.371

Bond lengths, start to saddle to product (Å; atoms in order): C2-O9 1.49, 2.13, 2.63